Substituent effects on [R]CNC(=O)C(N)CCO, computed (gas phase, no zero-point energy; products apart; closed-shell steps only; lowest routes found; machine-learned potential, ±0.8 kcal/mol)

R = methoxymethyl: COCCNC(=O)C(N)CCO → COCCN=C=O.NCCCO

barrier, reaction energy (kcal/mol)
H: 88, 19
oxiranyl: 95, 21
methoxymethyl: 109, 19
acetyl: 98, 22
methoxy: 107, 19